Calculated barriers (gas phase, no zero-point energy)

O=C(O)C[CH2:4][C:3](=O)[O:2]C(Cc1ccco1)=[O:1]>>O=C(O)C[CH:4]=[C:3]=O.c1coc(CC([OH:1])=[O:2])c1
broken O2–C3, C4–H5; formed O1–H5
activation energy 1.76 ± 0.03 eV

---

O=[C:2]=C(S)C(Cl)=[CH2:1]>>O=[C:2]1C(S)=C(Cl)[CH2:1]1
formed C1–C2
activation energy 1.15 ± 0.02 eV

O=[C:3]=C(C(Cl)=[CH2:1])[SH:2]>>O=[C:3]1/C(=C(\Cl)[CH3:1])[S:2]1
broken S2–H4; formed C1–H4, S2–C3
activation energy 1.61 ± 0.02 eV

C=C(Cl)[C:1]([SH:2])=[C:3]=O>>C=C(Cl)[CH:1]1[S:2][C:3]1=O
broken S2–H4; formed C1–H4, S2–C3
activation energy 2.13 ± 0.02 eV

C=C(Cl)C([SH:1])=[C:2]=O>>C=C(Cl)C(=[S:1])[CH:2]=O
broken S1–H3; formed C2–H3
activation energy 2.56 ± 0.09 eV

---

CC/[C:2](C)=C(\PC)C(C)=[CH2:1]>>CC[C:2]1(C)C(PC)=C(C)[CH2:1]1
formed C1–C2
activation energy 1.91 ± 0.03 eV

CC/C(=[C:3](\PC)[C:2](C)=[CH2:1])[CH3:4]>>CCC([C@@:3]1(PC)[CH2:1][C@@H:2]1C)=[CH2:4]
broken C4–H5; formed C1–C3, C2–H5
activation energy 3.01 ± 0.09 eV

C=C(C)/C(=C(\C)[CH2:2][CH3:3])[PH:1]C>>C=C(C)C(C(C)=[CH2:2])=[P:1]C.[CH4:3]
broken P1–H4, C2–C3; formed C3–H4
activation energy 3.24 ± 0.03 eV